Calculated reactions and barriers (electronic energies, gas phase; relative to separate molecules; from a machine-learned potential, ±0.8 kcal/mol)

C/[CH:1]=[C:2]1/NC1F.C[C:3]12C[N:5]1C2=[O:4] → C[C@H:1]1[C@:2]2(N[C@H]2F)[O:4]C2=[N:5]C[C@:3]21C (two become one): broken C3–N5; formed C1–C3, C2–O4; Ea = 11 kcal/mol, reaction energy -45 kcal/mol

C/[CH:1]=[C:2]1/NC1F.C[C:3]12C[N:5]1C2=[O:4] → C[C@H:1]1[C@:2]2(N[C@H]2F)[C@:3]2(C)C[N:5]=C2[O:4]1 (two become one): broken C3–N5; formed C1–O4, C2–C3; Ea = 14 kcal/mol, reaction energy -42 kcal/mol